[R]c1ccccc1 with hydrogen cyanide ([4+2] cycloaddition): computed barriers against R (electronic energies, gas phase; relative to separate molecules; lowest routes found; from a machine-learned potential, ±0.8 kcal/mol)

R = ethyl: C#N.CCc1ccccc1 → CC[C@@]12C=C[C@@H](C=C1)N=C2

R,barrier / kcal/mol,reaction energy / kcal/mol
trifluoromethyl,45.0,23.0
ethyl,45.3,24.3
acetoxy,45.5,23.2
isopropenyl,46.1,26.8
methylthio,46.4,25.7
methoxycarbonyl,46.7,27.1
silyl,46.9,26.3